Computed reactions, easiest found (gas phase, no zero-point energy; relative to separate molecules; ±0.8 kcal/mol)

C#CCCN=C.C=C(S)/C=C/C

| product | barrier (kcal/mol) | reaction energy (kcal/mol) |
|---|---|---|
| C=NCCC(=C)CC(=S)/C=C/C | 23.1 | -40.2 |
| C#CC/C=N/CC(C)(S)/C=C/C | 33.6 | -24.7 |
| C=CC(/C=C/CCN=C)C(=C)S | 36.0 | -31.1 |